Calculated reactions, lowest barriers found (gas phase, electronic energies; products apart; closed-shell steps only)

reaction, barrier, reaction energy (kJ/mol)
[SiH3]C1C=CCC=C1>>[SiH4].c1ccccc1  183 ± 2  -21 ± 2
[SiH3]C1C=CCC=C1>>[SiH3]C1C=CC=CC1  198 ± 2  3 ± 2
[SiH3]C1C=CCC=C1>>C1=C[C@@H]2[SiH2][C@@H]2CC1  240 ± 2  45 ± 2
[SiH3]C1C=CCC=C1>>[SiH3]C1=C[C@@H]2C[C@@H]2C1  266 ± 2  40 ± 2
[SiH3]C1C=CCC=C1>>[SiH3][C@@H]1[C@@H]2C=CC[C@H]12  284 ± 2  48 ± 2
[SiH3]C1C=CCC=C1>>C#C.C=C/C=C\[SiH3]  359 ± 3  252 ± 2
FCC1(F)CCCC1>>F.FC=C1CCCC1  256 ± 2  64 ± 2
FCC1(F)CCCC1>>F.FCC1=CCCC1  259 ± 2  59 ± 2
FCC1(F)CCCC1>>FC[C@@H]1CCC[C@@H]1F  336 ± 3  5 ± 2
FCC1(F)CCCC1>>FC1(F)CCCCC1  370 ± 2  -68 ± 2
FCC1(F)CCCC1>>F.F[C@]12CC[C@H](C1)C2  403 ± 2  88 ± 2
FCC1(F)CCCC1>>CF.FC1=CCCC1  407 ± 9  116 ± 2
FCC1(F)CCCC1>>C=C(F)CCCCF  433 ± 2  70 ± 2
FCC1(F)CCCC1>>C=C(CF)CCCF  457 ± 2  85 ± 2
O=CN1CCCC(CO)O1>>O=C(CO)CCC/N=C/O  296 ± 3  -112 ± 3
O=CN1CCCC(CO)O1>>O=CN(O)CC/C=C/CO  324 ± 3  60 ± 3
O=CN1CCCC(CO)O1>>C=C1CCCN(C=O)O1.O  343 ± 3  58 ± 3
O=CN1CCCC(CO)O1>>O=C1NCCCC(CO)O1  356 ± 3  -189 ± 3
O=CN1CCCC(CO)O1>>CCCC(CO)ON=C=O  407 ± 3  75 ± 3